Loss of formaldehyde, calculated (gas phase, electronic energies; products apart; closed-shell steps only; machine-learned potential, ±0.6 kcal/mol)

reaction energy, barrier in kcal/mol
C=C=C=C(C#N)NOC | C=C=CC(=N)C#N.C=O | -36 | 33
CC(C)(S)C(C=S)CO | C=O.CC(C)(S)/C=C/S | 19 | 38
C=C=C(CO)C(F)NCO | C=O.CC#CC(F)NCO | 21 | 45
C[C@](S)(OCO)[C@@H](O)Cl | C=O.C[C@@](O)(S)[C@@H](O)Cl | 13 | 48
C/C(F)=C(\SN)C(C)(C)CO | C=O.CC(C)=C(SN)C(C)F | 20 | 54
CON(C)C(=O)CN(C)O | C/N=C(\O)CN(C)O.C=O | -10 | 57
CO[C@H]1C=C(CO)[C@]1(C)N | C=O.C[C@@]1(N)C=C[C@@H]1CO | 11 | 59
CPN(C)C=O | C/N=P\C.C=O | 45 | 71
C[C@H]1CCO[C@@]1(C)C(N)=C=S | C=O.CC1=C(N)C(=S)CC1C | -8 | 76
O=C1COCOC1 | C=O.O=C1COC1 | 35 | 83
CC(C)(S)C(C=S)CO | C=O.CC(C)(S)CC=S | 18 | 90
C=C(O)/C(C)=C/CCO | C=C(O)/C(C)=C/C.C=O | 18 | 93